C=CCC(=O)OC with 6 partners: lowest computed barriers found (gas phase, electronic energies; relative to separate molecules; from a machine-learned potential, ±0.6 kcal/mol)

nitrone: COC(=O)CC1CCN(C)O1, barrier 13.8 kcal/mol, ΔE -33.7 kcal/mol
hydroxyborane: C=CCC(OC)OBO, barrier 16.1 kcal/mol, ΔE -36.3 kcal/mol
phosphaethene: COC(=O)/C=C/CCP, barrier 19.3 kcal/mol, ΔE -27.7 kcal/mol
imidazole: COC(=O)C[C@@H]1C[C@@H]2C=N[C@H]1N2, barrier 26.0 kcal/mol, ΔE -7.7 kcal/mol
hydrazine: C=CCC(O)(NN)OC, barrier 38.0 kcal/mol, ΔE -2.6 kcal/mol
methylamine: CNC(C)CC(=O)OC, barrier 47.0 kcal/mol, ΔE -21.4 kcal/mol